Calculated relative energies of isomers, eV (gas phase, electronic energies; best shapes found; from a machine-learned potential, ±0.02 eV)

isomer,energy
C/C(Cl)=C1/CS[C@@H](Br)[C@@H]1Cl,0.00
C=C([C@@H](Cl)C(=S)Br)[C@@H](C)Cl,0.86
C=C(/C(Cl)=C(/S)Br)C(C)Cl,0.96

isomer,energy
C#COC(=O)/C=N/C=C/O,0.00
C#COC(=O)[C@@H]1N=C[C@H]1O,0.51
C#CO/C(O)=C\N=C/C=O,0.81
C#CO[C@]1(O)[C@H]2C(O)=CN21,2.35

isomer,energy
NC/C=[NH+]\[B-](F)(F)F,0.00
F[B-](F)(F)[NH2+]C1CN1,0.58
C=CN[NH2+][B-](F)(F)F,1.02

isomer,energy
CC1=CCCN=C1,0.00
CC1=CC=CNC1,0.04
CC1=CNCC=C1,0.12
C[C@@]12C=NC[C@@H]1C2,0.40
C=C/C=C(/C)C=N,0.51
CC1=CC2CN2C1,0.88
CC1C=C[CH-][NH+]=C1,0.99
CC1=CCC=[NH+][CH-]1,1.03